Calculated reactions (gas phase, electronic energies; relative to separate molecules)

# C=C(F)C(C)(O)N=S
1. C=C(F)/C(O)=[N+](/C)[S-]; activation energy 52 ± 2 kcal/mol
2. C#CF.C/C(O)=N\S; activation energy 60 ± 2 kcal/mol
3. C[C@]1(F)O[C@]1(C)N=S; activation energy 68 ± 2 kcal/mol
4. C[C@@]1(F)O[C@]1(C)N=S; activation energy 73 ± 2 kcal/mol
5. C#CC(C)(O)N=S.F; activation energy 79 ± 2 kcal/mol
# CC(C)C1=NOO1.O=C1OBS1
1. CC(C)C(=O)NOB1OC(=O)S1; activation energy 4 ± 1 kcal/mol